Easiest reactions found, calculated (gas phase, electronic energies; products apart, ions in contact; closed-shell steps only; machine-learned potential)

From CCC(N)(N=O)C(=O)C(=S)Br
1. CC[C@]1(N=O)N[C@@](S)(Br)C1=O; reaction energy +6 ± 1 kcal/mol, barrier 37 ± 1 kcal/mol
2. C=C.N/C(N=O)=C(\O)C(=S)Br; reaction energy +22 ± 1 kcal/mol, barrier 49 ± 1 kcal/mol  (loss of ethylene)
3. C[C@H]1N(O)[C@]1(N)C(=O)C(=S)Br; reaction energy +4 ± 1 kcal/mol, barrier 68 ± 1 kcal/mol
4. CC.N=C(N=O)C(=O)C(=S)Br; reaction energy +26 ± 2 kcal/mol, barrier 109 ± 1 kcal/mol  (loss of ethane)

From C1N=C1OC1ONO1
1. N=O.O=COC1=NC1; reaction energy -24 ± 1 kcal/mol, barrier 31 ± 1 kcal/mol  (retro-[2+2] cycloaddition)

From C=C=C/C(=C\S)C(=C)S
1. C=C/C=C(\C=S)C(=C)S; reaction energy -14 ± 1 kcal/mol, barrier 19 ± 1 kcal/mol  ([1,5] hydrogen shift)
2. C=C/C=C(/C=[SH+])C(=C)[S-]; reaction energy +15 ± 2 kcal/mol, barrier 31 ± 2 kcal/mol  ([1,5] hydrogen shift)

From C=CCNC(Cl)(Br)CN
1. C=CC/[NH+]=C(\Cl)CN.[Br-]; reaction energy +5 ± 1 kcal/mol, barrier 15 ± 1 kcal/mol  (dissociation)
2. C[C@H]1CN1[C@](Cl)(Br)CN; reaction energy +9 ± 1 kcal/mol, barrier 72 ± 1 kcal/mol

From O=C1OC12CN=N2
1. O=C1CN=N1.[C-]#[O+]; reaction energy -22 ± 1 kcal/mol, barrier 20 ± 1 kcal/mol  (retro-[2+1] cycloaddition)
2. C=C1OC1=O.N#N; reaction energy -53 ± 1 kcal/mol, barrier 27 ± 1 kcal/mol  (retro-[2+2] cycloaddition)
3. C=N/N=C1/OC1=O; reaction energy -4 ± 1 kcal/mol, barrier 33 ± 1 kcal/mol  (ring opening)
4. O=C(O)C1=NN=C1; reaction energy -4 ± 1 kcal/mol, barrier 67 ± 1 kcal/mol

From C=C(CC)C(F)(CC)OC
1. C=C(CC)/C(=C/C)OC.F; reaction energy +19 ± 1 kcal/mol, barrier 53 ± 1 kcal/mol  (loss of hydrogen fluoride)
2. C=C.CC/C(C)=C(\F)OC; reaction energy +34 ± 1 kcal/mol, barrier 64 ± 1 kcal/mol  (loss of ethylene)
3. CC[C@]1(C)CC[C@@]1(F)OC; reaction energy +2 ± 1 kcal/mol, barrier 75 ± 2 kcal/mol

From CCC(CO)C(=O)CO
1. C=O.CC/C=C(/O)CO; reaction energy +34 ± 1 kcal/mol, barrier 42 ± 1 kcal/mol  (loss of formaldehyde)
2. CC[C@H]1CO[C@@]1(O)CO; reaction energy +13 ± 1 kcal/mol, barrier 57 ± 1 kcal/mol
3. CC[C@H](CO)[C@]1(O)CO1; reaction energy +22 ± 1 kcal/mol, barrier 58 ± 1 kcal/mol
4. C=C.OC/C=C(\O)CO; reaction energy +38 ± 1 kcal/mol, barrier 65 ± 1 kcal/mol  (loss of ethylene)
5. CCC(CO)/C(O)=C\O; reaction energy +14 ± 1 kcal/mol, barrier 71 ± 1 kcal/mol  ([1,3] hydrogen shift)
6. CC/C(CO)=C(/O)CO; reaction energy +12 ± 1 kcal/mol, barrier 75 ± 1 kcal/mol  ([1,3] hydrogen shift)
7. C=O.CCCC(=O)CO; reaction energy +20 ± 1 kcal/mol, barrier 99 ± 1 kcal/mol  (loss of formaldehyde)
8. C=O.CCC(C=O)CO; reaction energy +27 ± 1 kcal/mol, barrier 102 ± 2 kcal/mol  (loss of formaldehyde)

From N[C@H]1CC[C@H]1CO
1. C=C.N/C=C\CO; reaction energy +20 ± 1 kcal/mol, barrier 65 ± 2 kcal/mol  (retro-[2+2] cycloaddition)
2. N.OCC1C=CC1; reaction energy +22 ± 1 kcal/mol, barrier 74 ± 1 kcal/mol  (loss of ammonia)
3. C=C1CCC1N.O; reaction energy +14 ± 1 kcal/mol, barrier 77 ± 1 kcal/mol  (loss of water)
4. [NH3+][CH-]CC/C=C/O; reaction energy +63 ± 1 kcal/mol, barrier 77 ± 1 kcal/mol
5. CCC(C=N)CO; reaction energy -9 ± 1 kcal/mol, barrier 86 ± 1 kcal/mol
6. N=CCCCCO; reaction energy -7 ± 1 kcal/mol, barrier 89 ± 1 kcal/mol
7. N[C@H]1CCC[C@H]1O; reaction energy -19 ± 1 kcal/mol, barrier 92 ± 1 kcal/mol
8. C=O.NC1CCC1; reaction energy +22 ± 1 kcal/mol, barrier 94 ± 1 kcal/mol  (loss of formaldehyde)

From C=C(C)C(C)(O)CS
1. CC1(O)CSC1(C)C; reaction energy -7 ± 1 kcal/mol, barrier 50 ± 2 kcal/mol
2. CC1(C)OC1(C)CS; reaction energy +6 ± 1 kcal/mol, barrier 65 ± 1 kcal/mol
3. C=C(C)C(C)=O.[CH2-][SH2+]; reaction energy +73 ± 1 kcal/mol, barrier 67 ± 1 kcal/mol
4. C=C(C)C(C)=O.CS; reaction energy +8 ± 1 kcal/mol, barrier 85 ± 1 kcal/mol  (loss of methanethiol)
5. C.C=C(C)C(=O)CS; reaction energy +7 ± 1 kcal/mol, barrier 87 ± 1 kcal/mol  (loss of methane)

From SC1CCCCS1
1. S=CCCCCS; reaction energy +20 ± 1 kcal/mol, barrier 41 ± 1 kcal/mol
2. S/C=C/CCCS; reaction energy +21 ± 1 kcal/mol, barrier 70 ± 2 kcal/mol
3. [S-]C1CCCC[SH+]1; reaction energy +39 ± 1 kcal/mol, barrier 74 ± 1 kcal/mol  ([1,3] shift of a group)
4. CCCCSC=S; reaction energy +14 ± 1 kcal/mol, barrier 82 ± 1 kcal/mol
5. C[C@H]1CC[C@@H](S)S1; reaction energy 0 ± 1 kcal/mol, barrier 92 ± 1 kcal/mol
6. SCC1CCCS1; reaction energy +1 ± 1 kcal/mol, barrier 93 ± 1 kcal/mol

From CO[C@]1(N=C=O)O[C@@H](C)SS1
1. CC=S=S.COC(=O)N=C=O; reaction energy +7 ± 1 kcal/mol, barrier 24 ± 1 kcal/mol  (retro-[3+2] cycloaddition)
2. CC=O.COc1nc(=O)ss1; reaction energy 0 ± 1 kcal/mol, barrier 29 ± 1 kcal/mol  (loss of acetaldehyde)
3. C=O.CC1O/C(=N/C=O)SS1; reaction energy +18 ± 1 kcal/mol, barrier 55 ± 1 kcal/mol  (loss of formaldehyde)
4. C=COC(N=C=O)(OC)SS; reaction energy +17 ± 1 kcal/mol, barrier 59 ± 1 kcal/mol

From C=CC1CC(CO)=C1CS
1. C=C/C=C(\CS)C(=C)CO; reaction energy -9 ± 1 kcal/mol, barrier 33 ± 1 kcal/mol  (ring opening)
2. C=C/C=C(/CS)C(=C)CO; reaction energy -7 ± 1 kcal/mol, barrier 41 ± 1 kcal/mol  (ring opening)
3. C[C@H]1SCC2=C(CO)C[C@@H]21; reaction energy -11 ± 1 kcal/mol, barrier 53 ± 2 kcal/mol
4. OC[C@@]12C[C@H]3[C@@H](C1)[C@]32CS; reaction energy +11 ± 1 kcal/mol, barrier 68 ± 1 kcal/mol
5. OCC1=C[C@H]2CC[C@@]12CS; reaction energy +4 ± 1 kcal/mol, barrier 74 ± 1 kcal/mol